Computed reactant, transition state and product (gas phase, no zero-point energy; from a machine-learned potential, ±0.019 eV)

C=NC(=O)C[SiH3] → C=NC(=C)O[SiH3] ([1,3] shift of a group)

Reactant (Å):
C 0.72 0.06 0.33
C -0.64 0.09 -0.31
O -1.01 -0.70 -1.14
N -1.50 1.09 0.20
C -1.96 1.93 -0.63
Si 1.36 -1.71 0.50
H 1.40 0.60 -0.33
H 0.71 0.58 1.28
H -2.65 2.69 -0.28
H -1.70 1.92 -1.69
H 0.33 -2.54 1.15
H 1.71 -2.27 -0.81
H 2.57 -1.67 1.35

Transition state (Å), 1.33 eV above it:
C 0.92 0.53 0.62
C -0.29 0.34 -0.05
O -0.30 -0.69 -0.81
N -1.45 1.02 0.22
C -2.13 1.54 -0.72
Si 1.01 -1.62 0.18
H 1.77 0.63 -0.05
H 0.98 1.13 1.52
H -3.06 2.04 -0.46
H -1.82 1.52 -1.76
H 0.07 -2.22 1.13
H 1.27 -2.46 -1.02
H 2.36 -1.67 0.81

Product (Å), at -0.34 eV:
C 0.68 0.87 1.30
C -0.17 0.61 0.30
O -0.10 -0.48 -0.51
N -1.23 1.49 0.07
C -2.05 1.22 -0.88
Si 1.01 -1.70 -0.39
H 1.52 0.22 1.53
H 0.53 1.76 1.89
H -2.87 1.91 -1.05
H -1.95 0.34 -1.51
H 0.93 -2.34 0.93
H 0.66 -2.64 -1.46
H 2.38 -1.17 -0.59

Changing bonds at start, saddle and product (Å; atoms numbered as listed): C1-Si6 1.88, 2.20, 3.09; O3-Si6 3.05, 1.88, 1.65